Computed reactions and their energies (electronic energies, gas phase; relative to separate molecules; ±4 kJ/mol)

reactant: C[P:4](C)(C)=[CH2:3].c1coc(C([CH3:1])=[O:2])c1
product: C[P:4](C)(C)([O:2]C(c1ccco1)=[CH2:1])[CH3:3]
bonds: broken C1–H5; formed O2–P4, H5–C3
reaction energy: -58 kJ/mol